Lowest calculated barriers found (gas phase, no zero-point energy; reactants and products apart; closed-shell steps only; from a machine-learned potential)

FC/C=C/Oc1ccccc1

| product | barrier (kcal/mol) | reaction energy (kcal/mol) | kind |
|---|---|---|---|
| C#CCF.O=C1C=CC=CC1 | 74.7 ± 0.8 | 50.0 ± 0.8 |  |
| FCCC1OC2=CC=CC=C21 | 84.1 ± 2.1 | 8.8 ± 0.8 |  |
| FC[C@H]1[C@@H]2C=C[C@]3(C=C2)O[C@H]13 | 85.4 ± 0.8 | 76.1 ± 0.8 |  |

* * *

CBC#CC(C)=C=S

| product | barrier (kcal/mol) | reaction energy (kcal/mol) | kind |
|---|---|---|---|
| CB=C=C1C(C)=C1S | 40.8 ± 0.6 | 32.3 ± 0.6 |  |
| CB1C=C2C(C)=C2S1 | 50.3 ± 0.6 | -15.2 ± 0.6 |  |
| CC1=C2C(C)=C2SB1 | 70.3 ± 0.6 | -4.8 ± 0.6 |  |

* * *

O=C(CS)C1CC1

| product | barrier (kcal/mol) | reaction energy (kcal/mol) | kind |
|---|---|---|---|
| OC1(C2CC2)CS1 | 34.1 ± 0.5 | 11.5 ± 0.5 |  |
| SCC1=CCCO1 | 57.4 ± 0.5 | -1.9 ± 0.5 | [1,3] shift of a group |
| C/C=C/C(=O)CS | 62.6 ± 2.1 | -6.5 ± 0.5 |  |
| O/C(=C/S)C1CC1 | 63.8 ± 0.5 | 11.6 ± 0.5 | [1,3] hydrogen shift |
| CCC1SCC1=O | 66.8 ± 0.5 | -9.1 ± 0.5 |  |
| C1CC1.O=C1CS1 | 67.2 ± 0.5 | 31.5 ± 0.5 |  |
| C=CCC(=O)CS | 72.7 ± 2.1 | -2.3 ± 0.5 |  |
| OC(CS)=C1CC1 | 74.9 ± 0.5 | 22.9 ± 0.5 | [1,3] hydrogen shift |
| C=S.O=CC1CC1 | 81.1 ± 2.1 | 32.6 ± 0.5 |  |

* * *

C[C@H]1C[C@@H](P)N1.ON=C=CBr

| product | barrier (kcal/mol) | reaction energy (kcal/mol) | kind |
|---|---|---|---|
| C[C@H]1C[C@@H](P/C(=C/Br)NO)N1 | 36.6 ± 0.8 | -32.4 ± 0.8 | addition |